Computed reactions and their energies (gas phase, electronic energies; ±0.02 eV)

Start: C/[O+]=C/S(C)(=O)=O

| product | reaction energy (eV) | kind |
|---|---|---|
| CO/C=[O+]/S(C)=O | -1.39 | [1,2] shift of a group |
| C[O+]=C=S(C)(=O)O | +1.05 | [1,3] hydrogen shift |